Computed barriers for different R in [R][SiH2]Cl with hydrogen fluoride (electronic energies, gas phase; reactants and products apart; lowest routes found; machine-learned potential, ±0.5 kcal/mol)

R = dimethylamino: CN(C)[SiH2]Cl.F → CN(C)[SiH](F)Cl.[H][H]

barrier, reaction energy (kcal/mol)
R = 2-furyl, 29, -30
R = trimethylsilyl, 29, -29
R = methyl, 30, -31
R = methylsulfinyl, 30, -28
R = carboxymethyl, 30, -30
R = silyl, 30, -28
R = dimethylamino, 30, -32
R = H, 31, -30
R = trifluoromethoxy, 32, -32
R = phenyl, 32, -31
R = ethynyl, 32, -30
R = 4-fluorophenyl, 32, -31
R = mercapto, 33, -30
R = isopropenyl, 33, -31
R = 4-chlorophenyl, 33, -30
R = 2-hydroxyethyl, 33, -30
R = 4-pyridyl, 34, -30
R = propargyl, 34, -30
R = allyl, 35, -31